Easiest reactions found, calculated (gas phase, no zero-point energy; products apart; closed-shell steps only)

reaction, barrier, reaction energy (kJ/mol)
C[C@@H](N=C=O)[C@@H](N)Cl>>CC(C=N)N=C=O.Cl,135 ± 2,77 ± 2
C[C@@H](N=C=O)[C@@H](N)Cl>>C[C@H]1N=C(O)N[C@H]1Cl,231 ± 2,0 ± 2
C[C@@H](N=C=O)[C@@H](N)Cl>>C=CC(N)Cl.N#CO,259 ± 2,192 ± 2
C[C@@H](N=C=O)[C@@H](N)Cl>>C/C=C(\N)Cl.N#CO,281 ± 2,187 ± 2
C[C@@H]1C(=S)[C@H]1C>>C/C=C1\SC1C,94 ± 2,-47 ± 2
C[C@@H]1C(=S)[C@H]1C>>C/C=C(\C)C=S,243 ± 2,-87 ± 2
C=COC1(CC)CC1>>CC=C1CC1.CC=O,234 ± 1,69 ± 1
C=COC1(CC)CC1>>C=C(CC)CCC=O,255 ± 1,-95 ± 1
C=COC1(CC)CC1>>CCC1(CC=O)CC1,329 ± 8,-69 ± 1
C=COC1(CC)CC1>>CC1CCC2(CC2)O1,379 ± 2,-70 ± 1
C=COC1(CC)CC1>>C[C@@H]1OC2(CC2)[C@@H]1C,401 ± 2,4 ± 1
CN1CC[C@@H](O)O[C@H]1Cl>>CN(CCC=O)C(O)Cl,228 ± 3,34 ± 3
CN1CC[C@@H](O)O[C@H]1Cl>>CN(C/C=C/O)C(O)Cl,322 ± 3,72 ± 3
CN1CC[C@@H](O)O[C@H]1Cl>>CN1CC=COC1Cl.O,323 ± 3,71 ± 3
CN1CC[C@@H](O)O[C@H]1Cl>>CN(CCCO)C(=O)Cl,331 ± 3,-42 ± 3
CN1CC[C@@H](O)O[C@H]1Cl>>C[NH+]1C[CH-]C(O)OC1Cl,331 ± 3,296 ± 3
CN1CC[C@@H](O)O[C@H]1Cl>>CCN(C)C(Cl)OC=O,395 ± 3,17 ± 3